Calculated reactions, lowest barriers found (gas phase, no zero-point energy; products apart; closed-shell steps only; from a machine-learned potential)

# CNC(=S)C(=O)PC
- CNC(=S)/C(O)=P\C: Ea = 51.1 ± 0.6 kcal/mol   ΔE = 10.8 ± 0.6 kcal/mol  ([1,3] hydrogen shift)
- CNC(=S)C1OP1C: Ea = 61.1 ± 2.1 kcal/mol   ΔE = 2.9 ± 0.6 kcal/mol
- C/N=C(\S)C(=O)PC: Ea = 80.2 ± 0.6 kcal/mol   ΔE = 10.9 ± 0.6 kcal/mol

# CC#C[C@]1(O)C[C@@H]1F
- CC#CC(=O)C(C)F: Ea = 55.7 ± 2.1 kcal/mol   ΔE = -24.3 ± 0.6 kcal/mol

# C1CNSC1
- NCCC=S: Ea = 71.5 ± 0.3 kcal/mol   ΔE = 6.5 ± 0.4 kcal/mol
- C=CCSN: Ea = 78.7 ± 0.3 kcal/mol   ΔE = 10.8 ± 0.3 kcal/mol
- C=NSCC: Ea = 103.0 ± 0.3 kcal/mol   ΔE = 11.0 ± 0.3 kcal/mol

# CCOC(C)C(O)=C(C)C
- C/C=C(/O)C(C)C.CC=O: Ea = 57.3 ± 0.4 kcal/mol   ΔE = 9.1 ± 0.4 kcal/mol  (loss of acetaldehyde)
- CCOC(C)C(=O)C(C)C: Ea = 65.7 ± 0.4 kcal/mol   ΔE = -6.6 ± 0.4 kcal/mol  ([1,3] hydrogen shift)
- CCOC(C)=C=C(C)C.O: Ea = 89.9 ± 0.4 kcal/mol   ΔE = 25.8 ± 0.4 kcal/mol  (loss of water)

# C1N=C2CN1CS2
- C=[N+]1CN=C([S-])C1: Ea = 5.7 ± 0.5 kcal/mol   ΔE = -26.5 ± 0.5 kcal/mol  (ring opening)
- C1=N[C-]2CN1C[SH+]2: Ea = 62.5 ± 2.1 kcal/mol   ΔE = 14.8 ± 0.6 kcal/mol  (hydrogen shift)

# N=CN(CCBr)CN=S
- N/C=[N+](\C=N/[S-])CCBr: Ea = 22.9 ± 2.1 kcal/mol   ΔE = -7.4 ± 2.1 kcal/mol  ([1,4] hydrogen shift)
- N=CN(/C=[NH+]/[S-])CCBr: Ea = 46.8 ± 2.1 kcal/mol   ΔE = -16.1 ± 2.1 kcal/mol  ([1,2] hydrogen shift)
- N=CN(/C=N/S)CCBr: Ea = 49.1 ± 2.1 kcal/mol   ΔE = -25.2 ± 2.1 kcal/mol  ([1,3] hydrogen shift)
- C=NSN(C=N)CCBr: Ea = 54.7 ± 2.1 kcal/mol   ΔE = -13.0 ± 2.1 kcal/mol  ([1,3] shift of a group)
- BrCCN1CN=CNS1: Ea = 65.9 ± 2.1 kcal/mol   ΔE = -19.5 ± 2.1 kcal/mol

# CCC(F)/C=C/COC
- C=CCC(F)CC.C=O: Ea = 49.2 ± 0.7 kcal/mol   ΔE = 8.6 ± 0.6 kcal/mol  (loss of formaldehyde)
- C=C.COCC/C=C/F: Ea = 63.7 ± 0.6 kcal/mol   ΔE = 28.8 ± 0.6 kcal/mol  (loss of ethylene)
- C=C.COCC/C=C\F: Ea = 64.0 ± 0.6 kcal/mol   ΔE = 28.0 ± 0.6 kcal/mol  (loss of ethylene)
- CCC=C=CCOC.F: Ea = 72.7 ± 0.6 kcal/mol   ΔE = 25.2 ± 0.6 kcal/mol  (loss of hydrogen fluoride)
- C=C=CC(F)CC.CO: Ea = 79.3 ± 0.6 kcal/mol   ΔE = 26.7 ± 0.6 kcal/mol  (loss of methanol)

# C[C@](F)(CO)[C@H](N)O
- CC(F)(C=O)CO.N: Ea = 37.1 ± 0.6 kcal/mol   ΔE = 13.9 ± 0.6 kcal/mol  (loss of ammonia)
- CC(F)(C=N)CO.O: Ea = 56.2 ± 0.6 kcal/mol   ΔE = 13.8 ± 0.6 kcal/mol  (loss of water)
- C=C(C)F.NC=O.O: Ea = 67.6 ± 0.6 kcal/mol   ΔE = 14.5 ± 0.6 kcal/mol
- C/C(CO)=C(/N)O.F: Ea = 69.3 ± 0.6 kcal/mol   ΔE = 14.6 ± 0.6 kcal/mol  (loss of hydrogen fluoride)
- CC(F)CO.NC=O: Ea = 84.3 ± 0.6 kcal/mol   ΔE = 3.2 ± 0.6 kcal/mol
- CC[C@]1(F)O[C@H]1N.O: Ea = 89.7 ± 0.6 kcal/mol   ΔE = 19.2 ± 0.6 kcal/mol  (loss of water)